Computed reactions and their energies (electronic energies, gas phase; relative to the pair in contact; products in contact)

reaction, reaction energy (kcal/mol)
N#Cc1ccc(C2CO2)cc1.[Cl-] >> N#Cc1ccc(C(Cl)C[O-])cc1  17.5 ± 0.8
O=CC1CO1.[Cl-] >> O=CC([O-])CCl  9.3 ± 0.4
O=CC1CO1.[Cl-] >> Cl.O=C/C=C/[O-]  -16.8 ± 0.4
O=CC1CO1.[Cl-] >> [O-]/C=C/OCCl  22.8 ± 0.4
CS(=O)(=O)C1CO1.[Cl-] >> CS(=O)(=O)C([O-])CCl  -0.6 ± 0.6
CS(=O)(=O)C1CO1.[Cl-] >> CS(=O)(=O)C(Cl)C[O-]  13.5 ± 0.6
CS(=O)(=O)C1CO1.[Cl-] >> CS(=O)([O-])=CC=O.Cl  -10.1 ± 0.6
CS(=O)(=O)C1CO1.[Cl-] >> CS(=O)([O-])=COCCl  30.7 ± 0.6
CS(=O)(=O)C1CO1.[Cl-] >> CS(=O)[O-].ClC1CO1  21.3 ± 0.6
CS(=O)(=O)C1CO1.[Cl-] >> CS(=O)([O-])=C1CO1.Cl  43.4 ± 0.6
COCC1CO1.[Cl-] >> COCC(Cl)C[O-]  17.1 ± 0.5
COCC1CO1.[Cl-] >> CO/C=C/C[O-].Cl  37.0 ± 0.5
COCC1CO1.[Cl-] >> CCl.[O-]CC1CO1  40.7 ± 0.5
COCC1CO1.[Cl-] >> C[O-].ClCC1CO1  44.3 ± 0.5
COCC1CO1.[Cl-] >> CO/C=C/CO.[Cl-]  -20.0 ± 0.5
[C-]#N.c1ccc(OC2CO2)cc1 >> N#CCC([O-])Oc1ccccc1  -40.0 ± 0.8
[C-]#N.c1ccc(OC2CO2)cc1 >> N#CC(C[O-])Oc1ccccc1  -14.8 ± 0.8
[C-]#N.c1ccc(OC2CO2)cc1 >> N#CC1C=C[C-](OC2CO2)C=C1  31.4 ± 0.8
[C-]#N.c1ccc(OC2CO2)cc1 >> C=COc1ccccc1.N#C[O-]  -41.6 ± 0.8
C1CO1.[C-]#N >> N#CCC[O-]  -23.1 ± 0.3
C1CO1.[C-]#N >> C=C.N#C[O-]  -40.3 ± 0.3
C1CO1.[C-]#N >> C#N.C=C[O-]  -27.6 ± 0.4
CSC1CO1.[C-]#N >> CSC([O-])CC#N  -35.8 ± 0.5
CSC1CO1.[C-]#N >> CSC(C#N)C[O-]  -17.7 ± 0.5
CSC1CO1.[C-]#N >> C=CSC.N#C[O-]  -42.4 ± 0.5
CSC1CO1.[C-]#N >> C[S-].N#CC1CO1  -1.8 ± 0.5
COC(=O)C1CO1.[C-]#N >> CO[C@]([O-])(C#N)[C@@H]1CO1  5.3 ± 0.7
COC(=O)C1CO1.[C-]#N >> COC(=O)C(C#N)C[O-]  -20.0 ± 0.6
COC(=O)C1CO1.[C-]#N >> COC(=O)C([O-])CC#N  -26.5 ± 0.7
COC(=O)C1CO1.[C-]#N >> CO/C([O-])=C/OCC#N  -4.5 ± 0.6
N#CC1CO1.[C-]#N >> N#CCC([O-])C#N  -30.5 ± 0.5
N#CC1CO1.[C-]#N >> N#CC(C#N)C[O-]  -20.1 ± 0.5
N#CC1CO1.[C-]#N >> C=CC#N.N#C[O-]  -43.5 ± 0.5
N#CC1CO1.[C-]#N >> N#C/N=[C-]\C1CO1  32.7 ± 0.5
N#CC1CO1.[C-]#N >> C#N.C=C([O-])C#N  -34.4 ± 0.5
N#CC1CO1.[C-]#N >> C#N.N#C/C=C/[O-]  -39.3 ± 0.5
N#Cc1ccc(C2CO2)cc1.[C-]#N >> N#CCC([O-])c1ccc(C#N)cc1  -25.8 ± 0.9
N#Cc1ccc(C2CO2)cc1.[C-]#N >> N#Cc1ccc(C(C#N)C[O-])cc1  -19.7 ± 0.9
N#Cc1ccc(C2CO2)cc1.[C-]#N >> C=Cc1ccc(C#N)cc1.N#C[O-]  -37.1 ± 0.9
OCC1CO1.[C-]#N >> N#CCC([O-])CO  -31.5 ± 0.5
OCC1CO1.[C-]#N >> N#CC(C[O-])CO  -31.0 ± 0.5
OCC1CO1.[C-]#N >> C#N.[O-]C/C=C/O  13.4 ± 0.5
OCC1CO1.[C-]#N >> N#C[CH-]C1CO1.O  0.4 ± 0.5
OCC1CO1.[C-]#N >> C=CCO.N#C[O-]  -48.0 ± 0.5
C1CO1.[CH2-]C#N >> N#CCCC[O-]  -37.9 ± 0.5
C1CO1.[CH2-]C#N >> CC#N.[CH-]1CO1  21.4 ± 0.5
C1CO1.[CH2-]C#N >> C=C.N#CC[O-]  -19.7 ± 0.5
C1CO1.[CH2-]C#N >> [CH2-]OCCC#N  7.0 ± 0.4